Calculated reactions, lowest barriers found (gas phase, no zero-point energy; products apart; closed-shell steps only; from a machine-learned potential, ±3 kJ/mol)

reaction, barrier, reaction energy (kJ/mol)
O=C(Cl)C1=NCC(NO)S1>>N=C1CN=C(C(=O)Cl)S1.O,261,-122
O=C(Cl)C1=NCC(NO)S1>>C=N/C(S/C=[NH+]/O)=C(/[O-])Cl,272,193
O=C(Cl)C1=NCC(NO)S1>>Cl.O=C=C1N=CC(NO)S1,308,141